Calculated start, saddle point and product (electronic energies, gas phase; machine-learned potential, ±0.02 eV)

ON[C@@H]1CC[C@H]1F → [O-][NH2+][C@@H]1CC[C@H]1F ([1,2] hydrogen shift)

15
reactant, positions in Å
O -0.3 -0.3 -2.7
N 0.7 -0.1 -1.6
C -0.0 -0.4 -0.4
C -0.9 0.7 0.3
C -0.4 0.2 1.7
C 0.8 -0.3 0.9
F 1.4 -1.5 1.4
H -0.3 0.6 -3.1
H 1.4 -0.8 -1.8
H -0.5 -1.4 -0.4
H -0.6 1.7 -0.0
H -2.0 0.6 0.1
H -1.0 -0.6 2.1
H -0.2 1.0 2.4
H 1.6 0.4 0.8

15
transition state, 2.13 eV above the reactant
O -0.5 -0.2 -2.7
N 0.6 -0.2 -1.6
C -0.0 -0.4 -0.4
C -1.0 0.6 0.2
C -0.4 0.3 1.6
C 0.8 -0.2 0.9
F 1.5 -1.3 1.4
H 0.3 0.7 -2.3
H 1.3 -0.8 -1.9
H -0.5 -1.4 -0.4
H -0.7 1.6 -0.1
H -2.0 0.4 0.0
H -0.9 -0.5 2.1
H -0.3 1.1 2.3
H 1.6 0.6 0.7

15
product, 0.94 eV relative to the reactant
O -0.5 -0.3 -2.7
N 0.5 -0.2 -1.7
C -0.1 -0.5 -0.4
C -1.1 0.6 0.2
C -0.4 0.3 1.6
C 0.8 -0.2 0.8
F 1.5 -1.2 1.4
H 0.9 0.7 -1.7
H 1.2 -0.9 -1.9
H -0.4 -1.5 -0.4
H -0.9 1.5 -0.2
H -2.1 0.3 0.0
H -0.9 -0.5 2.1
H -0.3 1.2 2.2
H 1.5 0.7 0.6

Changing bonds at start, saddle and product (Å; atoms numbered as listed): O1–H8 0.96, 1.29, 1.98; N2–H8 1.90, 1.12, 1.03


CNCCCCCl → C=CCCNC.Cl (loss of hydrogen chloride)

19
reactant, positions in Å
C 1.7 2.3 0.2
N 1.2 1.2 0.9
C 0.5 0.3 0.0
C -0.1 -0.9 0.8
C -0.8 -1.9 -0.1
C -1.9 -1.4 -1.0
Cl -3.2 -0.7 -0.0
H 2.5 2.0 -0.5
H 2.2 3.0 0.9
H 0.9 2.9 -0.3
H 0.6 1.4 1.6
H 1.2 -0.1 -0.7
H -0.3 0.8 -0.5
H 0.7 -1.4 1.3
H -0.9 -0.5 1.5
H -1.1 -2.8 0.5
H -0.0 -2.4 -0.8
H -2.3 -2.3 -1.6
H -1.6 -0.7 -1.7

19
transition state, 2.61 eV above the reactant
C 2.3 2.1 -0.1
N 1.5 1.2 0.7
C 0.7 0.3 -0.2
C -0.2 -0.6 0.7
C -0.9 -1.6 -0.2
C -2.2 -1.3 -0.8
Cl -3.6 -2.5 0.9
H 3.0 1.5 -0.6
H 2.8 2.8 0.6
H 1.7 2.7 -0.8
H 0.8 1.7 1.3
H 1.4 -0.3 -0.8
H 0.0 0.9 -0.9
H 0.4 -1.2 1.4
H -0.9 -0.1 1.3
H -1.8 -2.2 0.5
H -0.4 -2.4 -0.7
H -2.6 -1.9 -1.5
H -2.7 -0.4 -0.4

19
product, 0.66 eV relative to the reactant
C 2.5 1.9 0.2
N 1.5 1.1 0.8
C 0.7 0.4 -0.3
C -0.4 -0.4 0.3
C -1.1 -1.3 -0.7
C -2.4 -1.2 -1.1
Cl -2.7 -3.0 2.1
H 3.3 1.3 -0.3
H 3.0 2.5 1.0
H 2.2 2.7 -0.5
H 0.8 1.7 1.3
H 1.4 -0.3 -0.7
H 0.4 1.0 -1.1
H -0.0 -1.0 1.2
H -1.2 0.3 0.8
H -2.4 -2.5 0.9
H -0.5 -2.1 -1.1
H -2.8 -1.8 -1.8
H -3.0 -0.4 -0.6

Bond lengths, start to saddle to product (Å; atoms in order): C5–H16 1.09, 1.25, 2.40; C6–Cl7 1.79, 2.52, 3.63; Cl7–H16 2.96, 1.87, 1.28